Loss of acetylene: 5 computed examples (electronic energies, gas phase; products apart; closed-shell steps only; machine-learned potential, ±3 kJ/mol)

(barrier, reaction energy; kJ/mol)
C=CN(CCBr)/N=C/CC | C#C.CCC/N=N/CCBr | 301 | +160
C=COC(=O)C(Cl)CC | C#C.CCC(Cl)C(=O)O | 253 | +122
C=CC(=N)N=C=C(Cl)CO | C#C.N=C=N/C=C(/Cl)CO | 264 | +107
C#CP(C=C)CC | C#C.C=C=PCC | 262 | +167
C=CC(C)(N)C=O | C#C.C/C(N)=C/O | 278 | +180